Calculated reactions and barriers (gas phase, electronic energies; products apart; closed-shell steps only)

reactant: CC(/C=C/F)[N:3](C)[CH:2](C)[CH3:1]
product: CC(/C=C/F)[NH:3]C.C[CH:2]=[CH2:1]
bonds: broken C1–H4, C2–N3; formed N3–H4
barrier: 71.8 ± 0.7 kcal/mol
reaction energy: 17.1 ± 0.7 kcal/mol

reactant: CC(C)[N:1]([CH3:2])[CH:3](C)/C=C/F
product: CC(C)/[N:1]=[C:3](C)/C=C/F.[CH4:2]
bonds: broken N1–C2, C3–H4; formed C2–H4
barrier: 84.0 ± 2.1 kcal/mol
reaction energy: -1.0 ± 0.7 kcal/mol